[1,2] hydrogen shift, calculated barrier and reaction energy (electronic energies, gas phase; closed-shell steps only)

(barrier, reaction energy; eV)
C[C@]1(N)B[C@H]2C=CNN2C1 → CC1(N)[BH-]=C2C=CN[NH+]2C1: 2.30 ± 0.03, +0.48 ± 0.03
O=C=C=NCN1CC1 → [O-]C#CNC=[N+]1CC1: 2.33 ± 0.02, +0.08 ± 0.02
N=C(CN)C1=CCNC1 → [NH-]/C(CN)=C1/CC=[NH+]C1: 2.53 ± 0.03, +2.07 ± 0.09
CC1=CCNN=C1C → CC1=CCN=[NH+][C-]1C: 2.68 ± 0.03, +0.78 ± 0.02
C/C([SiH3])=C/N(C)C → CC([SiH2-])C=[N+](C)C: 2.80 ± 0.02, +0.91 ± 0.02
OC/C=C\B(O)O → O[B-](O)=CCC=[OH+]: 3.12 ± 0.02, +2.67 ± 0.09
N#Cc1ccc(NCC(=O)O)cc1 → N#Cc1ccc([NH2+]/C=C(\[O-])O)cc1: 3.15 ± 0.04, +1.75 ± 0.04
S=C(Cl)C1CCC=NO1 → S=C(Cl)C1CC[C]NO1: 3.24 ± 0.03, +1.46 ± 0.03
CO[C@]12CC=N[C@@]1(C)CCN2 → CO[C@]12C[C]N[C@@]1(C)CCN2: 3.48 ± 0.03, +1.44 ± 0.03
Oc1cc(Cl)ccn1 → Oc1cc(Cl)c[c-][nH+]1: 3.99 ± 0.02, +2.14 ± 0.02